Easiest reactions found, calculated (gas phase, electronic energies)

product, barrier, reaction energy (kJ/mol)

From CC1(C#CSCl)CC1
CC1(C(Cl)=C=S)CC1	191 ± 9	-53 ± 2
CC([C]SCl)=C1CC1	296 ± 2	45 ± 2

---

From CS[C@@]12CCN[C@]1(O)ON2
CSC1(NO)CCNC1=O	91 ± 3	-108 ± 3
CSC1(CCN)NOC1=O	161 ± 3	-15 ± 3
CSC1(NO)CCN=C1O	173 ± 3	-45 ± 3